Isomers by computed energy, kcal/mol (gas phase, no zero-point energy; best shapes found; machine-learned potential, ±0.6 kcal/mol)

| isomer | energy |
|---|---|
| C1C[C@@H]2CSC[C@@H]2C1 | 0 |
| C=CC1CCCSC1 | 16 |
| C[C@H]1[C@H]2CCSC[C@@H]12 | 26 |
| C=CC(C)CCC=S | 35 |
| C=CCSC/C=C/C | 36 |
| C=CCC(C=C)CS | 37 |
| C=CCSC/C=C\C | 37 |

---

| isomer | energy |
|---|---|
| CP1COCN1 | 0 |
| C=NP(C)CO | 13 |
| CP1CN1CO | 18 |

---

| isomer | energy |
|---|---|
| C/C(=[NH+]\[S-])C(=N)C=O | 0 |
| C/C(=[NH+]/[S-])C(=N)C=O | 5 |
| CC1(C(=N)C=O)NS1 | 7 |
| C[C@@]12SN1[C@@H](O)C2=N | 20 |
| C[C@@]1(C2=N[C@@H]2O)NS1 | 36 |

---

| isomer | energy |
|---|---|
| C[C@@H]1CC[C@H](C)[C@]1(N)C(=O)F | 0 |
| CC[C@@]1(C(=O)F)NCC[C@H]1C | 5 |
| C=C[C@@H](C)[C@](N)(CC)C(=O)F | 17 |
| CC[C@@]1(N)C(C)=CCO[C@@H]1F | 24 |

---

| isomer | energy |
|---|---|
| C=C(F)CCCCl | 0 |
| CC(F)/C=C/CCl | 1 |
| C=C(CF)CCCl | 4 |
| FC/C=C\CCCl | 6 |
| F[C@@H]1C[C@@H]1CCCl | 12 |

---

| isomer | energy |
|---|---|
| C=NC/C(C)=C(\O)C#N | 0 |
| C=NC/C(C)=C(/O)C#N | 2 |
| CN1CC1(C)C(=O)C#N | 11 |
| C/N=C(/C)CN=C=C=O | 43 |